Computed reactant, transition state and product (electronic energies, gas phase; ±2 kJ/mol)

NN1C(Cl)=C1C(=O)F → [NH2+]=NC(Cl)=C=C([O-])F (ring opening)

Reactant (Å):
N 1.492 -0.349 -0.984
N 0.290 0.442 -1.067
C -0.864 -0.399 -0.942
Cl -1.634 -1.572 -1.828
C -0.644 0.279 0.137
C -0.780 0.741 1.491
O 0.038 1.302 2.138
F -1.995 0.443 1.979
H 1.504 -0.865 -0.107
H 2.254 0.317 -0.960

Transition state (Å), 12 kJ/mol above it:
N 1.483 -0.187 -1.194
N 0.275 0.438 -1.176
C -0.772 -0.401 -0.820
Cl -1.303 -1.838 -1.568
C -0.845 0.243 0.294
C -0.878 0.733 1.626
O 0.050 0.866 2.355
F -2.123 1.075 2.000
H 1.550 -1.050 -0.666
H 2.226 0.463 -0.993

Product (Å), at -32 kJ/mol:
N 1.207 -0.118 -1.526
N 0.517 0.206 -0.498
C -0.416 -0.631 -0.052
Cl -0.636 -2.141 -0.927
C -1.188 -0.346 1.045
C -0.904 0.888 1.725
O -0.160 1.063 2.637
F -1.712 1.882 1.280
H 1.047 -1.002 -2.001
H 1.907 0.538 -1.826

Changing bonds at start, saddle and product (Å; atoms numbered as listed): N2–C5 1.53, 1.86, 2.36


CC/C=C\C(C)F → C/C=C/C=C/C.F (loss of hydrogen fluoride)

Reactant (Å):
C -1.487 2.159 -0.949
C -1.368 0.824 -0.216
C -0.568 -0.161 -1.011
C 0.583 -0.747 -0.669
C 1.324 -0.580 0.615
C 1.447 -1.872 1.388
F 2.620 -0.142 0.308
H -1.937 2.024 -1.932
H -0.503 2.604 -1.092
H -2.103 2.859 -0.389
H -0.936 0.980 0.770
H -2.369 0.414 -0.056
H -0.975 -0.400 -1.988
H 1.055 -1.428 -1.370
H 0.882 0.197 1.235
H 1.892 -2.642 0.760
H 0.462 -2.209 1.706
H 2.074 -1.728 2.266

Transition state (Å), 238 kJ/mol above it:
C -1.187 2.389 -1.084
C -0.771 1.101 -0.412
C -0.255 0.050 -1.221
C 0.269 -1.125 -0.697
C 0.265 -1.290 0.673
C 1.186 -2.188 1.393
F 1.095 0.622 1.297
H -2.169 2.310 -1.550
H -0.471 2.673 -1.854
H -1.229 3.201 -0.361
H 0.205 1.135 0.340
H -1.456 0.768 0.369
H -0.032 0.271 -2.262
H 0.913 -1.741 -1.308
H -0.522 -0.845 1.260
H 1.890 -2.678 0.725
H 0.632 -2.935 1.963
H 1.731 -1.563 2.103

Product (Å), at 22 kJ/mol:
C -1.522 2.193 -1.237
C -1.029 0.912 -0.647
C 0.050 0.241 -1.079
C 0.561 -1.001 -0.489
C 0.531 -1.296 0.815
C 1.030 -2.574 1.401
F 1.129 2.268 1.064
H -2.547 2.080 -1.594
H -0.898 2.511 -2.071
H -1.527 2.987 -0.490
H 0.714 1.707 0.453
H -1.597 0.497 0.179
H 0.581 0.624 -1.945
H 1.017 -1.709 -1.173
H 0.133 -0.562 1.508
H 1.437 -3.228 0.632
H 0.225 -3.106 1.911
H 1.807 -2.386 2.143

Bond lengths, start to saddle to product (Å; atoms in order): C2–H11 1.09, 1.23, 2.21; C5–F7 1.40, 2.18, 3.62; F7–H11 3.76, 1.40, 0.93